Isomers, calculated energies in kJ/mol (electronic energies, gas phase; best shapes found; from a machine-learned potential, ±2 kJ/mol)

isomer,energy
FC1=CCCBC1,0
F/C=C1\CBCC1,32
BC/C(C=C)=C\F,127
B=CCC(=C)CF,210

isomer,energy
CC1=C(C)SC(=O)C1,0
Cc1cc(O)sc1C,30
CC(=S)/C(C)=C\C=O,124
CC(=S)C(C)C=C=O,134
C=C1S[C@]2(O)C[C@]12C,206